Isomers, calculated energies in kJ/mol (gas phase, no zero-point energy; best shapes found; machine-learned potential)

C=C(C)CC(=C)[O-] < C=C([CH2-])CC(C)=O < C=C(C)[CH-]C(=C)O < C=C([CH2-])CC(=C)O < C=C([CH2-])OC(=C)C
0, 66 ± 1, 81 ± 1, 88 ± 1, 159 ± 1

NC1C=NN=C1C=S < NC1CN=NC1=C=S < C/N=N\C(=C=S)C=N < N=CC/N=N\C#CS < C=N/N=C1/C(=S)C1N
0, 31 ± 2, 120 ± 2, 200 ± 2, 211 ± 2